Calculated reactions, lowest barriers found (electronic energies, gas phase; products apart; machine-learned potential)

{
 "reactant": "C/C=C(/CC)C(=C=NC)OC",
 "reactions_kcal_mol": [
  {
   "product": "C/C=C(/CC)C(C)(C#N)OC",
   "reaction_energy": -28.6,
   "barrier": 43.4,
   "error": 2.1,
   "type": "[1,3] shift of a group"
  },
  {
   "product": "C=O.CCC(=C=C=NC)CC",
   "reaction_energy": 17.8,
   "barrier": 59.4,
   "error": 0.8,
   "type": "loss of formaldehyde"
  },
  {
   "product": "[CH2-][N+]#C[C@@]1(OC)[C@@H](C)[C@@H]1CC",
   "reaction_energy": 22.4,
   "barrier": 77.4,
   "error": 0.8
  }
 ]
}